Isomers by computed energy, kcal/mol (electronic energies, gas phase; best shapes found; machine-learned potential, ±0.6 kcal/mol)

C[C@@H]1CC(=O)[C@@](C)(Cl)[C@H](C)C1  0
C[C@@H]1C=C(O)[C@@](C)(Cl)[C@H](C)C1  6
C[C@H](C=C=O)C[C@@H](C)[C@H](C)Cl  24

CC/N=C(/Cl)C(C)(C)C  0
CCN(C)C(Cl)=C(C)C  4
CCN(C)/C(C)=C(/C)Cl  11

C/N=C(\CO)C(O)F  0
CN/C(CO)=C(\O)F  7
CN[C@@]1([C@@H](O)F)CO1  10

NC1NCP(N)C1=O  0
NPC1OCN=C1N  1
CN1C(N)C(=O)P1N  5
N/P=C1\OCNC1N  14
C=NC(N)C(=O)PN  16
C=N[C@@H]1N[C@]1(O)PN  38